Calculated reactions, lowest barriers found (electronic energies, gas phase; products apart; closed-shell steps only; machine-learned potential)

**C=CCN/C=C\CO**
- C=C/C=N/CC=C.O: barrier 164 ± 2 kJ/mol; ΔE 26 ± 2 kJ/mol


**CC1=C(C=N)NO1**
- CC(=O)C(=N)C=N: barrier 79 ± 2 kJ/mol; ΔE -243 ± 2 kJ/mol
- C=C1ON/C1=C/N: barrier 201 ± 2 kJ/mol; ΔE 18 ± 2 kJ/mol


**CC[C@]1(Cl)C[C@H]1F**
- CC/C(Cl)=C(\C)F: barrier 281 ± 2 kJ/mol; ΔE -56 ± 2 kJ/mol
- C=C(F)C(Cl)CC: barrier 287 ± 2 kJ/mol; ΔE -52 ± 2 kJ/mol
- C/C=C1/CC1F.Cl: barrier 299 ± 2 kJ/mol; ΔE 112 ± 2 kJ/mol
- CCC1=CC1F.Cl: barrier 303 ± 2 kJ/mol; ΔE 126 ± 2 kJ/mol
- FCCC1(Cl)CC1: barrier 327 ± 9 kJ/mol; ΔE -15 ± 2 kJ/mol
- CCC1(Cl)C=C1.F: barrier 329 ± 2 kJ/mol; ΔE 123 ± 2 kJ/mol


**CC(F)C(=C=O)C#N**
- C/C=C(\C#N)C(=O)F: barrier 167 ± 2 kJ/mol; ΔE -77 ± 2 kJ/mol
- C=CC(=C=O)C#N.F: barrier 246 ± 2 kJ/mol; ΔE 55 ± 2 kJ/mol
- N#C[C@]1(C=O)C[C@H]1F: barrier 265 ± 9 kJ/mol; ΔE 54 ± 2 kJ/mol
- C=CF.N#CC#CO: barrier 300 ± 2 kJ/mol; ΔE 239 ± 2 kJ/mol
- CC(=O)/C(C#N)=C/F: barrier 321 ± 2 kJ/mol; ΔE -15 ± 2 kJ/mol
- N#C[C@H]1C(=O)C[C@H]1F: barrier 357 ± 2 kJ/mol; ΔE 18 ± 2 kJ/mol
- N#CC1=C(O)CC1F: barrier 358 ± 3 kJ/mol; ΔE 33 ± 2 kJ/mol


**C1=C2CCC2N1**
- N=CC1=CCC1: barrier 92 ± 2 kJ/mol; ΔE -160 ± 2 kJ/mol
- C=C1[CH-][NH+]=CC1: barrier 222 ± 3 kJ/mol; ΔE -113 ± 2 kJ/mol
- C1=NCC12CC2: barrier 233 ± 2 kJ/mol; ΔE -100 ± 2 kJ/mol


**C=CC(N/C=C/C1CCC1)B(O)O**
- C[C@@H]1[C@H](B(O)O)N=C[C@@H]1C1CCC1: barrier 278 ± 4 kJ/mol; ΔE -113 ± 4 kJ/mol


**COC1(OC)CCNC(=O)C1**
- COC1(OC)CCN=C(O)C1: barrier 201 ± 3 kJ/mol; ΔE 41 ± 3 kJ/mol
- COC1(OC)C=C(O)NCC1: barrier 289 ± 3 kJ/mol; ΔE 97 ± 3 kJ/mol
- COC1(OC)CC(=O)C1CN: barrier 379 ± 3 kJ/mol; ΔE 166 ± 3 kJ/mol
- COC(CC=N)(CC=O)OC: barrier 401 ± 3 kJ/mol; ΔE 152 ± 3 kJ/mol
- COC(C)(CCN=C=O)OC: barrier 430 ± 3 kJ/mol; ΔE 58 ± 3 kJ/mol
- C=NC(=O)CC(C)(OC)OC: barrier 492 ± 3 kJ/mol; ΔE 131 ± 3 kJ/mol


**C=CC(N/C=C\C(F)F)[N+](=O)[O-]**
- C=C/C=N/C=C\C(F)F.O=NO: barrier 126 ± 4 kJ/mol; ΔE 39 ± 4 kJ/mol
- O=NOC/C=C/N/C=C\C(F)F: barrier 127 ± 4 kJ/mol; ΔE -8 ± 4 kJ/mol
- C=CC(N/C=C\C(F)F)ON=O: barrier 162 ± 4 kJ/mol; ΔE 1 ± 4 kJ/mol
- C=C=CN/C=C\C(F)F.O=NO: barrier 194 ± 4 kJ/mol; ΔE 130 ± 4 kJ/mol